Retro-[4+2] cycloaddition: 12 computed examples (gas phase, no zero-point energy; products apart; closed-shell steps only)

barrier, reaction energy in kJ/mol
ON[C@@]12C=C[C@@](Cl)(CO1)S2>>C=O.ONc1ccc(Cl)s1  100 ± 3  +7 ± 3
CC1=C=C([SiH3])NCO1>>C=O.CC#CC(=N)[SiH3]  105 ± 2  +11 ± 2
CC1=CCOCS1>>C=CC(C)=S.C=O  149 ± 2  +107 ± 2
CC[C@@]12C[C@@H](CN1)C(N)=C2Br>>C=N.CCC1=C(Br)C(N)=CC1  151 ± 3  +100 ± 3
N[C@@H]1NNC=N[C@H]1O>>N=C/N=C\O.N=CN  186 ± 3  -30 ± 2
COC1=NC[C@@](C)(O)[C@@H](N)S1>>C/C(O)=C/N.C=NC(=S)OC  205 ± 3  +154 ± 3
FCC1=NCCCS1>>C=C.C=NC(=S)CF  235 ± 2  +190 ± 2
CC1=C(C)OC(O)=CC1>>C=CC(=O)O.CC#CC  244 ± 2  +108 ± 2
CCOC1CCOC=N1>>C=C.CCO/C=N\C=O  244 ± 3  +108 ± 3
FC1=C(F)C(=S)CCS1>>C=C.FC(=S)C(F)=C=S  273 ± 3  +204 ± 3
NCC1=NCC(=O)CO1>>C=C=O.C=NC(=O)CN  279 ± 3  +119 ± 3
[SiH3]OC1=NCCCC1>>C=C.C=NC(=C)O[SiH3]  302 ± 2  +241 ± 2